Substituent effects on [R]C(O)(O)CCl (loss of chloromethane), calculated (electronic energies, gas phase; closed-shell steps only; lowest routes found)

R = hydroxymethyl: OCC(O)(O)CCl → CCl.O=C(O)CO

barrier, eV
OC(O)(CCl)c1ccncc1 → CCl.O=C(O)c1ccncc1: 3.43 ± 0.03
CC(C)(C)C(O)(O)CCl → CC(C)(C)C(=O)O.CCl: 3.43 ± 0.03
OC(O)CCl → CCl.O=CO: 3.57 ± 0.02
OC(O)(CCl)C(F)F → CCl.O=C(O)C(F)F: 3.61 ± 0.02
OCC(O)(O)CCl → CCl.O=C(O)CO: 3.65 ± 0.02
N#CC(O)(O)CCl → CCl.N#CC(=O)O: 3.80 ± 0.02